Addition: 25 computed examples (electronic energies, gas phase; relative to separate molecules; closed-shell steps only; from a machine-learned potential)

(reaction energy, barrier; kcal/mol)
C=[N+](C)[O-].N#CCC(N)=O>>CN(O)CO/C(N)=C/C#N  5.5 ± 0.7  20.5 ± 0.7
CO/C=C(/C)Cl.N=C(O)C(=O)S>>CO[C@H](OC(=S)C(=N)O)[C@@H](C)Cl  -16.6 ± 0.8  21.1 ± 0.8
CC(=O)NCO.O=[O+][O-]>>CC(=O)N(CO)OOO  -13.3 ± 0.6  28.3 ± 2.1
CS.NCC(N)=O>>CSC(N)(O)CN  0.7 ± 0.5  29.7 ± 0.5
C#CC(C)CS.S=c1ocno1>>C#C[C@H](C)CS[C@@]1(S)OC=NO1  -1.2 ± 0.8  31.6 ± 0.9
C=C(C)CPC.F/C=C1/OC1Br>>C=C(CPC)C[C@H](F)[C@@H]1O[C@@H]1Br  -39.9 ± 0.8  32.9 ± 0.8
C=CO.NC(=O)CCCl>>C=COC(N)(O)CCCl  3.6 ± 0.6  33.8 ± 0.6
C=CC=C.CC(=O)NC(=O)O>>C=CC(C)OC(=O)NC(C)=O  -8.7 ± 0.8  37.5 ± 0.8
CC(=O)NCC(N)=O.NN>>CC(O)(NN)NCC(N)=O  2.5 ± 0.7  38.2 ± 0.7
C=COC.CC(=O)NC1CC1>>COC(C)O/C(C)=N\C1CC1  -3.7 ± 0.8  41.2 ± 0.8
C=C1NCON1.CO/C=C(\C)Cl>>C=C1NCON1[C@H](OC)[C@@H](C)Cl  -22.9 ± 0.8  42.9 ± 0.8
C=P.CC(=O)OCC(N)=O>>C=POC(C)OCC(N)=O  -11.7 ± 0.7  44.6 ± 0.7
N#CCCC(N)=O.NO>>N#CCCC(N)(O)NO  -0.5 ± 0.6  45.7 ± 0.6
C#N.CC(=O)NF>>C=C(NF)OC=N  12.4 ± 0.5  46.0 ± 0.5
C[SiH](C)C.N#CO>>C[Si](C)(C)N[C]O  -22.1 ± 0.5  46.5 ± 0.5
C[Si](C)(C)CC(N)=O.N>>C[Si](C)(C)CC(N)(N)O  6.5 ± 0.6  46.8 ± 0.6
C=CC(=C)C.CSCC(N)=O>>C=CC(C)COC(=N)CSC  2.4 ± 0.8  48.4 ± 0.8
C=CC(=C)C.NC(=O)CBr>>C=C(C)CCOC(=N)CBr  0.5 ± 0.7  52.5 ± 0.7
C#CNC(C)=O.c1cc[nH]c1>>C#CN(C(C)=O)C1C=CNC1  5.0 ± 0.8  52.8 ± 0.8
C=CO.NCCC(N)=O>>CC(O)NC(=O)CCN  -23.5 ± 0.6  54.4 ± 0.6
CC(=O)NS(C)=O.c1ccoc1>>CS(=O)NC(=O)CC1C=CCO1  -5.3 ± 0.8  60.3 ± 0.8
C=CO.CC(=O)NCC#N>>C/C(=N/CC#N)OCCO  0.5 ± 0.7  62.2 ± 0.7
C=CC=C.NC(=O)CCl>>C=CCCNC(=O)CCl  -16.4 ± 0.6  69.0 ± 0.7
CCSC(C)=O.NCOC=S>>CC(=O)SCCC(S)OCN  -8.4 ± 0.8  74.7 ± 0.8
C=CC(=C)C.NC(=O)CC(=O)O>>C/C=C(\C)CNC(=O)CC(=O)O  -17.0 ± 0.8  75.4 ± 0.8